[1,5] hydrogen shift, calculated (gas phase, electronic energies; closed-shell steps only; from a machine-learned potential)

barrier, reaction energy in kcal/mol
C=C(C)C1=C(N)OCC1C>>CC(C)=C1C(=N)OCC1C  25.9 ± 0.7  -8.3 ± 0.7
C#CC1C=CC=C1C>>C#CC1=C(C)C=CC1  26.4 ± 0.3  -7.6 ± 0.3
C=N/C(=N/[SiH2]C)C(=C)Br>>C=NC(/N=[SiH]/C)=C(/C)Br  32.1 ± 0.6  13.7 ± 0.6
N/C(Cl)=C(Cl)/C=C\O>>NC(Cl)/C(Cl)=C\C=O  34.7 ± 0.6  1.2 ± 0.6
CCC1=NCC(C)=C1O>>CCC1=C(O)C(C)C=N1  34.8 ± 0.6  6.5 ± 0.6
C=C/C(C)=N/C(=C)F>>C=CC(=C)/N=C(\C)F  36.6 ± 0.6  -7.0 ± 0.6
CCC1=NCC(C)=C1O>>CCc1[nH]cc(C)c1O  38.3 ± 0.6  -6.0 ± 0.6
C/C(O)=C(Br)/N=C\N>>CC(O)/C(Br)=N\C=N  41.5 ± 0.6  9.0 ± 0.6
C=C/C(O)=C(/C=N/O)CC>>C\C=C(O)/C(/C=N/O)=C/C  41.7 ± 0.7  7.0 ± 0.7
C=C=CC(=O)COCCl>>C#C/C=C(\O)COCCl  47.4 ± 0.7  6.9 ± 0.6
C=C=C=CC(C)[SiH2]OC>>CC#C/C=C(\C)[SiH2]OC  62.7 ± 0.6  -15.1 ± 0.6
CC=C=C=CC>>C=CC#CCC  64.3 ± 0.2  -7.9 ± 0.3
FC1CNC=C1C=S>>FC1CN=C/C1=C\S  67.2 ± 0.6  4.0 ± 0.6
C/C(=N/CCl)C1=CC1>>CC(NCCl)=C1C=C1  73.3 ± 0.6  9.9 ± 0.6
CC1=CN=C(F)CO1>>C=C1C=NC(F)CO1  76.2 ± 0.6  6.1 ± 0.6
CC1CC(=O)N=C1CCl>>CC1=C(CCl)N=C(O)C1  97.0 ± 0.6  5.6 ± 0.6
CS[C@@H]1N[C@@H]1c1cccs1>>CSC1N/C1=C1\C=CCS1  97.4 ± 0.7  23.6 ± 0.7